Calculated reactions, lowest barriers found (electronic energies, gas phase; ±0.6 kcal/mol)

reaction, barrier, reaction energy (kcal/mol)
C=C1/C(=N\N)CCC1Cl -> CC1=C(N=N)CCC1Cl | 30 | 0